Lowest calculated barriers found (electronic energies, gas phase; reactants and products apart; closed-shell steps only; from a machine-learned potential)

# CCC(=O)C=O.Oc1ncc[nH]1
- CCC(O)(C=O)n1cc[nH]c1=O: ΔE -102 ± 4 kJ/mol, activation energy -1 ± 4 kJ/mol  (addition)
- CCC(=C=O)OC1CNC(O)=N1: ΔE 63 ± 4 kJ/mol, activation energy 217 ± 4 kJ/mol  (addition)
- O=CC(=O)CCC1(O)N=CCN1: ΔE 10 ± 4 kJ/mol, activation energy 293 ± 4 kJ/mol  (addition)
- O=CC(=O)CC[C@@H]1C=N[C@@H](O)N1: ΔE 24 ± 4 kJ/mol, activation energy 318 ± 4 kJ/mol  (addition)
- CC.O=CC(=O)n1ccnc1O: ΔE -4 ± 4 kJ/mol, activation energy 325 ± 4 kJ/mol
- CCC=O.O=Cn1ccnc1O: ΔE -19 ± 4 kJ/mol, activation energy 327 ± 4 kJ/mol

* * *

# N[C@@H]1CC[C@@H]1CC=O
- N[C@@H]1CC[C@@H]1/C=C/O: ΔE 39 ± 2 kJ/mol, activation energy 298 ± 2 kJ/mol  ([1,3] hydrogen shift)
- C=C1CCC1N.C=O: ΔE 133 ± 2 kJ/mol, activation energy 318 ± 3 kJ/mol  (loss of formaldehyde)
- N.O=CCC1C=CC1: ΔE 86 ± 2 kJ/mol, activation energy 319 ± 2 kJ/mol  (loss of ammonia)
- CCC(C=N)CC=O: ΔE -37 ± 2 kJ/mol, activation energy 372 ± 2 kJ/mol
- N=CCCCCC=O: ΔE -32 ± 2 kJ/mol, activation energy 376 ± 2 kJ/mol

* * *

# CCC/C(=C/N)N/C=C\CO
- C=C/C=N/C(=C\N)CCC.O: ΔE 16 ± 3 kJ/mol, activation energy 139 ± 3 kJ/mol  (loss of water)

* * *

# FCC1CSC1
- C=C(CF)CS: ΔE 7 ± 2 kJ/mol, activation energy 257 ± 9 kJ/mol
- C=C1CSC1.F: ΔE 54 ± 2 kJ/mol, activation energy 274 ± 2 kJ/mol  (loss of hydrogen fluoride)
- FC1CCSC1: ΔE -79 ± 2 kJ/mol, activation energy 339 ± 2 kJ/mol
- FCCC1CS1: ΔE -12 ± 2 kJ/mol, activation energy 365 ± 2 kJ/mol

* * *

# C#CC(C)(O)/N=C(/C)C=O
- C#CC(C)=O.CC(=N)C=O: ΔE 17 ± 3 kJ/mol, activation energy 167 ± 3 kJ/mol
- C#C.CC(=O)/N=C(/C)C=O: ΔE 13 ± 3 kJ/mol, activation energy 257 ± 3 kJ/mol  (loss of acetylene)
- C#CC(C)(O)NC(=C)C=O: ΔE -20 ± 3 kJ/mol, activation energy 283 ± 3 kJ/mol  ([1,3] hydrogen shift)
- C.C#CC(=O)/N=C(/C)C=O: ΔE 23 ± 3 kJ/mol, activation energy 363 ± 3 kJ/mol  (loss of methane)

* * *

# CCB1[C@@H](O)C[C@H]1NO
- CCB(C=O)C(C)NO: ΔE -42 ± 3 kJ/mol, activation energy 326 ± 3 kJ/mol

* * *

# CC1=C2OCC(N)N2NCN1
- C=N.CC(=N)C1=NC(N)CO1: ΔE -29 ± 3 kJ/mol, activation energy 132 ± 3 kJ/mol  (retro-[4+2] cycloaddition)
- CC1NCNN=C1OCC=N: ΔE 10 ± 3 kJ/mol, activation energy 216 ± 3 kJ/mol
- C=NN1/C(=C(/C)N)OCC1N: ΔE 28 ± 3 kJ/mol, activation energy 255 ± 3 kJ/mol
- C=NN1[C@@H](C(C)=N)OC[C@@H]1N: ΔE 26 ± 3 kJ/mol, activation energy 290 ± 3 kJ/mol
- C[C@@H]1N[C@@H]2NN3[C@H](N)CO[C@]213: ΔE 105 ± 3 kJ/mol, activation energy 371 ± 3 kJ/mol

* * *

# C=C=CC(C)CC(=O)Br
- Br.C=C=CC(C)C=C=O: ΔE 132 ± 3 kJ/mol, activation energy 169 ± 3 kJ/mol  (loss of hydrogen bromide)
- C#CC.C/C=C/C(=O)Br: ΔE 92 ± 3 kJ/mol, activation energy 209 ± 3 kJ/mol
- C=C(Br)OC(=C)/C=C/C: ΔE 52 ± 3 kJ/mol, activation energy 214 ± 3 kJ/mol  ([3,3] sigmatropic shift)
- C=C[C@@H]1[C@@H](C)[C@H]1C(=O)Br: ΔE -30 ± 3 kJ/mol, activation energy 224 ± 3 kJ/mol
- C=C1C=C(C)CC1(O)Br: ΔE -75 ± 3 kJ/mol, activation energy 238 ± 3 kJ/mol
- C=C(O)Br.C=C=CC=C: ΔE 181 ± 3 kJ/mol, activation energy 270 ± 3 kJ/mol
- C=C=CC(C)/C=C(\O)Br: ΔE 87 ± 3 kJ/mol, activation energy 339 ± 3 kJ/mol  ([1,3] hydrogen shift)

* * *

# C=C=C(N)S/C=C/NCC
- C=CC(=[NH2+])S/C=C/[N-]CC: ΔE 21 ± 9 kJ/mol, activation energy 178 ± 3 kJ/mol  ([1,6] hydrogen shift)
- C=C1C(=N)SCC1NCC: ΔE -154 ± 3 kJ/mol, activation energy 236 ± 3 kJ/mol
- C=C=C=N.CCNCC=S: ΔE 145 ± 3 kJ/mol, activation energy 236 ± 3 kJ/mol
- C=C.C=C=C(N)SCC=N: ΔE 88 ± 3 kJ/mol, activation energy 252 ± 3 kJ/mol  (loss of ethylene)
- C=C.C=C=C(N)S/C=C/N: ΔE 92 ± 3 kJ/mol, activation energy 333 ± 3 kJ/mol  (loss of ethylene)

* * *

# CB(C)C1(C(=O)O)C=NCC1
- CB(C)OC(=O)C1=CNCC1: ΔE -100 ± 3 kJ/mol, activation energy 169 ± 3 kJ/mol
- CB(C)[C@@]12CC=N[C@@H]1C2(O)O: ΔE 139 ± 3 kJ/mol, activation energy 280 ± 3 kJ/mol
- CB(C)C1C=NCC1.O=C=O: ΔE -8 ± 3 kJ/mol, activation energy 306 ± 3 kJ/mol  (loss of carbon dioxide)
- CB(C)C(=C=O)CC/N=C\O: ΔE 82 ± 3 kJ/mol, activation energy 355 ± 3 kJ/mol
- C/C=N\C=C(/B(C)C)C(=O)O: ΔE 57 ± 3 kJ/mol, activation energy 370 ± 4 kJ/mol

* * *

# C=CN(C)PF.N#CCSC=O
- C[N+]([CH-]CC=O)=[PH](F)SCC#N: ΔE 54 ± 4 kJ/mol, activation energy 96 ± 4 kJ/mol
- C=CN(C)P(F)/N=C/CSC=O: ΔE -92 ± 4 kJ/mol, activation energy 217 ± 4 kJ/mol  (addition)

* * *

# C/C=C/OF.OC1NC=C1Cl
- C[C@@H](C=O)[C@]1(Cl)[C]N[C@H]1O.F: ΔE -375 ± 3 kJ/mol, activation energy 49 ± 9 kJ/mol
- C[C@@H](C=O)C1=C(Cl)[C@H](O)N1.F: ΔE -423 ± 3 kJ/mol, activation energy 51 ± 3 kJ/mol